Computed barriers and reaction energies (gas phase, no zero-point energy; products apart; closed-shell steps only; machine-learned potential, ±3 kJ/mol)

O=[C:3]([O:2]/C=[CH:1]\C=C\[SiH3])[CH3:4]>>O=[C:3]=[CH2:4].[SiH3]/C=C/[CH2:1]C=[O:2]
broken O2-C3, C4-H5; formed C1-H5
barrier 277 kJ/mol, ΔE 144 kJ/mol

C[C:3](=O)[O:2]/C=C\[CH:1]=C\[SiH3]>>C[CH:3]=O.[SiH3]C=[C:1]=CC=[O:2]
broken C1-H4, O2-C3; formed C3-H4
barrier 293 kJ/mol, ΔE 169 kJ/mol

O=[C:2]([O:1]/C=C\C=C\[SiH3])[CH3:3]>>O=[C:2]=[CH2:3].[SiH3]/C=C/C=C\[OH:1]
broken O1-C2, C3-H4; formed O1-H4
barrier 315 kJ/mol, ΔE 155 kJ/mol

C[C:3](O/[CH:2]=C\C=[CH:1]\[SiH3])=[O:4]>>C[C@@:3]12O[C@@H:2]1C=C[C@H:1]([SiH3])[O:4]2
formed C1-O4, C2-C3
barrier 377 kJ/mol, ΔE 102 kJ/mol


C[Si](C)(C)/[CH:1]=C\C=C/[CH:2](F)F>>C[Si](C)(C)[CH2:1]/C=C\C=[C:2](F)F
broken C2-H3; formed C1-H3
barrier 184 kJ/mol, ΔE 1 kJ/mol

C[Si](C)(C)/C=C\[CH:1]=C/[CH:2](F)[F:3]>>C[Si](C)(C)/C=C\[CH:1](/C=[CH:2]/F)[F:3]
broken C2-F3; formed C1-F3
barrier 284 kJ/mol, ΔE 44 kJ/mol

C[Si:2](C)(/C=C\C=[CH:1]/C(F)F)[CH3:3]>>C[Si:2](C)=C/C=C\[CH:1](C(F)F)[CH3:3]
broken Si2-C3; formed C1-C3
barrier 309 kJ/mol, ΔE 101 kJ/mol

C[Si:3](C)(/[CH:1]=C\C=[CH:2]/C(F)F)[CH3:4]>>C[Si:3]1(C)[C@@H:1]([CH3:4])C=C[C@@H:2]1C(F)F
broken Si3-C4; formed C1-C4, C2-Si3
barrier 322 kJ/mol, ΔE -62 kJ/mol

C[Si](C)(C)/C=C\C=[CH:1]/[CH:2](F)[F:3]>>C[Si](C)(C)/C=C\C=[C:1]=[CH:2]F.[FH:3]
broken C1-H4, C2-F3; formed F3-H4
barrier 331 kJ/mol, ΔE 142 kJ/mol

C[Si](C)(/C=C\[CH:1]=[CH:2]/C(F)F)[CH3:3]>>C[Si]1(C)C=C[CH2:1][CH:2](C(F)F)[CH2:3]1
broken C3-H4; formed C1-H4, C2-C3
barrier 395 kJ/mol, ΔE -79 kJ/mol


C(=C/[OH:2])/C=[CH:1]/Cc1ccccc1>>C(/C=C\[CH2:1]Cc1ccccc1)=[O:2]
broken O2-H3; formed C1-H3
barrier 118 kJ/mol, ΔE -21 kJ/mol

C(=[CH:3]/[CH:2]=[CH:1]/Cc1ccccc1)/[OH:4]>>C([C@@H:3]1[C@@H:1](Cc2ccccc2)[CH2:2]1)=[O:4]
broken O4-H5; formed C1-C3, C2-H5
barrier 249 kJ/mol, ΔE -1 kJ/mol

C(=[CH:1]/C=C/Cc1ccccc1)/[OH:2]>>C([CH2:1]/C=C/Cc1ccccc1)=[O:2]
broken O2-H3; formed C1-H3
barrier 279 kJ/mol, ΔE -12 kJ/mol

O/C=C\C=C\[CH2:1]c1cccc[cH:2]1>>O\C=C/C=C/[CH:1]=C1/C=CC=C[CH2:2]1
broken C1-H3; formed C2-H3
barrier 398 kJ/mol, ΔE 100 kJ/mol


N#C/C=C/[CH:1]=C/[CH2:2][O:3][CH3:4]>>N#C/C=C/[CH2:1]C=[CH2:2].[O:3]=[CH2:4]
broken C2-O3, C4-H5; formed C1-H5
barrier 219 kJ/mol, ΔE 58 kJ/mol

COC/C=C/C=[CH:1]/C#[N:2]>>COC/C=C/C=[C:1]=C=[NH:2]
broken C1-H3; formed N2-H3
barrier 454 kJ/mol, ΔE 163 kJ/mol